Computed activation energies (gas phase, no zero-point energy; closed-shell steps only; machine-learned potential)

From NCC(Br)/C(O)=C/O

| product | barrier (kcal/mol) | kind |
|---|---|---|
| Br.NC/C=C(/O)C=O | 43.8 ± 0.6 | loss of hydrogen bromide |

From CNC1=C(C)NOCC1(C)P

| product | barrier (kcal/mol) | kind |
|---|---|---|
| C.C=C1NOCC(C)(P)C1=N | 66.5 ± 2.1 | loss of methane |

From CC(C)P(C)C(C)C#CN

| product | barrier (kcal/mol) | kind |
|---|---|---|
| C=PC(C)C.CC=C=CN | 44.3 ± 0.7 |  |
| C[C@@H]1C[C@H]([C]N)[C@H](C)P1C | 59.5 ± 0.7 |  |
| CC(C)P(C)C(C)C=C=N | 75.5 ± 0.7 |  |
| CC(=C=C=N)P(C)C(C)C.[H][H] | 87.0 ± 0.7 | loss of hydrogen |

From OC=C=NC1=COC1

| product | barrier (kcal/mol) | kind |
|---|---|---|
| C=C(C=O)N=C=CO | 28.0 ± 0.6 | ring opening |
| O=C/C=N/C1=COC1 | 43.7 ± 0.6 | [1,3] hydrogen shift |
| O=CC1=NC12COC2 | 50.2 ± 0.6 |  |
| OC#CN=C1COC1 | 85.4 ± 0.6 | [1,5] hydrogen shift |